Calculated reactions (gas phase, no zero-point energy; reactants and products apart; closed-shell steps only)

C=C(C)[CH:1]([OH:2])[C:3](=O)[F:4] → C=C(C)[C:1](=[O:2])[CH:3]=O.[FH:4] (loss of hydrogen fluoride): broken C1–H5, O2–H6, C3–F4; formed C3–H5, F4–H6; barrier 235 ± 2 kJ/mol, energy change 81 ± 2 kJ/mol

C[C:2](C(C(=O)F)[OH:3])=[CH2:1] → C[C:2]1([CH3:1])C(C(=O)F)[O:3]1 (rearrangement): broken O3–H4; formed C1–H4, C2–O3; barrier 290 ± 2 kJ/mol, energy change 31 ± 2 kJ/mol

C=C(C)[CH:1]([OH:2])[C:3](F)=[O:4] → C=C(C)[C@@H:1]1[C@:3](F)([OH:2])[O:4]1 (rearrangement): broken C1–O2; formed C1–O4, O2–C3; barrier 293 ± 2 kJ/mol, energy change 102 ± 2 kJ/mol

OC(C(=[CH2:1])[CH3:2])[C:3](F)=[O:4] → O[C@H]1C(=[CH2:2])[CH2:1][C@@:3]1(F)[OH:4] (rearrangement): broken C2–H5; formed C1–C3, O4–H5; barrier 330 ± 3 kJ/mol, energy change 86 ± 2 kJ/mol

C=C(C)[CH:1](O)C(F)=[O:2] → C=C(C)/[C:1](O)=C(/F)[OH:2] ([1,3] hydrogen shift): broken C1–H3; formed O2–H3; barrier 341 ± 2 kJ/mol, energy change 91 ± 2 kJ/mol

C=[C:1]([CH3:2])[CH:3](O)C(F)=[O:4] → C=[C:1]=[CH2:2].O/[CH:3]=C(/F)[OH:4] (fragmentation): broken C1–C3, C2–H5; formed O4–H5; barrier 343 ± 2 kJ/mol, energy change 261 ± 2 kJ/mol

* * *

C/[CH:2]=[CH:1]/c1ccncc1.C[SH:3] → C[CH2:2][CH:1](c1ccncc1)[S:3]C (addition): broken S3–H4; formed C1–S3, C2–H4; barrier 182 ± 3 kJ/mol, energy change -86 ± 3 kJ/mol

C/[CH:2]=[CH:1]/c1ccncc1.[CH3:3][SH:4] → C[CH2:2][CH:1](c1ccncc1)[SH+:4][CH2-:3] (addition): broken C3–H5; formed C1–S4, C2–H5; barrier 189 ± 3 kJ/mol, energy change 148 ± 3 kJ/mol

* * *

COC/[CH:1]=C/C=[CH2:2].O[OH:3] → COC[CH:1](/C=C\[CH3:2])[O:3]O (addition): broken O3–H4; formed C1–O3, C2–H4; barrier 197 ± 2 kJ/mol, energy change -66 ± 2 kJ/mol

* * *

CC(=[O:3])[OH:4].S/C=C/[CH:1]=[CH2:2] → CC([O:3][CH2:2][CH2:1]/C=C/S)=[O:4] (addition): broken O4–H5; formed C1–H5, C2–O3; barrier 169 ± 3 kJ/mol, energy change -45 ± 3 kJ/mol

C[C:3](O)=[O:4].S/[CH:1]=C/C=[CH2:2] → C[C@:3]1(O)[C@@H:1](S)C=C[CH2:2][O:4]1 ([4+2] cycloaddition): formed C1–C3, C2–O4; barrier 173 ± 3 kJ/mol, energy change -25 ± 3 kJ/mol

C[C:3](O)=[O:4].S/[CH:1]=C/C=[CH2:2] → C[C@:3]1(O)[C@H:1](S)C=C[CH2:2][O:4]1 ([4+2] cycloaddition): formed C1–C3, C2–O4; barrier 178 ± 3 kJ/mol, energy change -20 ± 3 kJ/mol

C=C/[CH:2]=[CH:1]/S.OC([CH3:3])=[O:4] → C=C[CH:2]([CH2:1]S)[O:4]C(O)=[CH2:3] (addition): broken C3–H5; formed C1–H5, C2–O4; barrier 213 ± 3 kJ/mol, energy change 74 ± 3 kJ/mol